Ring closure (ring of 6), calculated (gas phase, electronic energies; closed-shell steps only; ±0.6 kcal/mol)

(reaction energy, barrier; kcal/mol)
C=C/N=C\C#CNO | ONC1=C=CN=CC1 | 1.1 | 29.9
CC#CC#CC#CF | CC1=C=C=C=C=C1F | 31.0 | 66.3
C=NC(=O)C(=O)/C(=N/C)OC | COC1=[N+](C)CN=C([O-])C1=O | 9.2 | 17.1
C/C(C=N)=N/C#N | CC1=CNN=C=N1 | 55.0 | 62.7